Retro-[4+2] cycloaddition: 6 computed examples (gas phase, electronic energies; products apart; closed-shell steps only; machine-learned potential, ±0.6 kcal/mol)

barrier, reaction energy in kcal/mol
C1NC2CONN=C12 → C=O.N=NC1=CNC1: 29, +2
C=C1NC=C=CS1 → C#CC=S.C=C=N: 48, +26
CC1=CCCSC1(C)F → C=C/C(C)=C(/C)F.C=S: 54, +45
CC#CN1C[C@H]2C=C[C@H]21 → C1=CC=C1.C=NC#CC: 55, +50
O=C(F)C1=CCCCO1 → C=C.C=CC(=O)C(=O)F: 55, +36
ClC1CCNN=N1 → C=C.N=N/N=C/Cl: 61, +40